Computed reactions, easiest found (electronic energies, gas phase; products apart; closed-shell steps only)

reaction, barrier, reaction energy (kcal/mol)
COC(=S)CC(C)SC>>CO/C(S)=C\C(C)SC,61.9 ± 0.6,16.2 ± 0.6
COC(=S)CC(C)SC>>C=C(S)OC.C=CSC,61.9 ± 0.6,40.9 ± 0.6
COC(=S)CC(C)SC>>CO/C(S)=C/C(C)SC,66.4 ± 0.6,15.0 ± 0.6
COC(=S)CC(C)SC>>CO.CSC(C)C=C=S,79.3 ± 0.6,34.9 ± 0.6
COC(=S)CC(C)SC>>C=O.CSC(C)CC=S,85.0 ± 0.6,30.2 ± 0.6
COCC(SC)N(C)O>>C=NC(COC)SC.O,65.9 ± 0.6,-22.5 ± 0.6
COCC(SC)N(C)O>>C/N=C/COC.CSO,68.3 ± 2.1,-4.9 ± 0.7
COCC(SC)N(C)O>>C/N=C(/COC)SC.O,69.7 ± 0.6,-26.6 ± 0.6
CC[SiH2]C(C)(CC)CS>>C=S.CC[SiH2]C(C)CC,76.5 ± 0.7,26.7 ± 0.6
CC[SiH2]C(C)(CC)CS>>CC[SiH2]C(S)(CC)CC,84.4 ± 0.7,-0.7 ± 0.6
CC[SiH2]C(C)(CC)CS>>C=C.CC[SiH2]C(C)CS,108.0 ± 0.7,25.2 ± 0.6
C/C(=N\SC(C)N)NN>>C/C(N[S-])=[NH+]/N.CC=N,29.7 ± 0.6,30.9 ± 0.6
C/C(=N\SC(C)N)NN>>C/C(=N\N)NSC(C)N,51.5 ± 0.6,4.1 ± 0.6
C/C(=N\SC(C)N)NN>>CC(=N)NN.CC(N)=S,64.2 ± 0.6,-2.2 ± 0.6
C=C1C2=C=N[C@@H](O2)[C@H]1C>>C=C1[C-](C#N)[O+]=CC1C,8.0 ± 2.1,-68.0 ± 2.1
C=C1C2=C=N[C@@H](O2)[C@H]1C>>C=C1C([O-])=C=[N+]=CC1C,12.0 ± 2.1,-55.1 ± 2.1
C=CCC(N)(CC)NC>>C=CC.CC/C(N)=N\C,43.4 ± 0.6,8.1 ± 0.6
C=CCC(N)(CC)NC>>C=CCC(=N)CC.CN,55.6 ± 0.6,14.5 ± 0.6
C=CCC(N)(CC)NC>>C=CC/C(CC)=N\C.N,61.8 ± 0.6,10.6 ± 0.6
C=CCC(N)(CC)NC>>C=C/C=C(\N)CC.CN,63.1 ± 0.6,11.9 ± 0.6
C=CCC(N)(CC)NC>>C=CC/C(=C/C)NC.N,68.5 ± 0.6,14.1 ± 0.6
C=CCC(N)(CC)NC>>CC[C@@]1(N)C[C@@H](C)N1C,89.9 ± 0.6,0.2 ± 0.6
C=CCC(N)(CC)NC>>CCC1(N)CCCN1C,95.1 ± 0.6,-13.8 ± 0.6